Calculated reactions, lowest barriers found (gas phase, electronic energies; reactants and products apart; closed-shell steps only)

product, barrier, reaction energy (kcal/mol)

Start: C=[O+]CF
C/[O+]=C/F	47.6 ± 0.3	-8.8 ± 0.3

---

Start: O[C@]1(F)CO[C@@H]1Cl
F.O=C1COC1Cl	47.9 ± 0.5	11.1 ± 0.5
Cl.O=C1COC1F	51.7 ± 0.5	13.2 ± 0.5
F.OC1=COC1Cl	71.5 ± 0.5	30.3 ± 0.5
O[C@]1(CF)O[C@@H]1Cl	73.0 ± 0.5	5.2 ± 0.5
F.OC1=C(Cl)OC1	73.1 ± 0.5	30.6 ± 0.5

---

Start: C/C=C(/C)OCl.OC1=CCN1
C=CC(C)=O.Cl.O=C1CCN1	3.3 ± 2.1	-68.6 ± 0.8
CC(=O)C(C)OC1=CCN1.Cl	3.5 ± 2.1	-51.8 ± 0.8
CC(=O)[C@H](C)[C@H]1CNC1=O.Cl	7.4 ± 2.1	-94.2 ± 0.8

---

Start: CN[C@H]1CO[C@H](O)O[C@@H]1[SiH3]
CN[C@@H](COC=O)[C@H](O)[SiH3]	45.9 ± 0.7	-4.0 ± 0.7
CN[C@@H](CO)[C@@H]([SiH3])OC=O	47.2 ± 0.7	-3.2 ± 0.7
CN[C@H]1CO[C@H](O)O[SiH2]C1	57.3 ± 0.7	-43.4 ± 0.7
C[NH2+][C@H]1[CH-]O[C@H](O)O[C@@H]1[SiH3]	70.7 ± 0.7	69.8 ± 0.7
CN/C(=C\[SiH3])COC(O)O	83.3 ± 0.7	-1.4 ± 0.7

---

Start: CC/C(CS)=C(/C)Cl
C=C(Cl)C(=C)CC.S	54.5 ± 0.6	20.7 ± 0.6
CC[C@]1([C@@H](C)Cl)CS1	57.0 ± 0.6	-3.7 ± 0.6
C=S.CC/C=C(/C)Cl	79.2 ± 0.6	27.6 ± 0.6

---

Start: C=C(O)C(=C)NCC
C=C.C=C(O)C(C)=N	58.0 ± 0.6	12.2 ± 0.6
CC[NH2+]C1=C([O-])CC1	72.4 ± 0.6	34.9 ± 0.6
C/C(O)=C1\CCCN1	80.1 ± 2.1	-13.7 ± 0.6
C#CC(=C)NCC.O	84.0 ± 0.6	30.7 ± 0.6

---

Start: CC(=O)C1=NCC1
C=NC(=C)C(C)=O	35.1 ± 0.5	-2.3 ± 0.5
CC(=O)N1[C]CC1	63.1 ± 0.5	29.2 ± 0.5
[C-]#[N+]CCC(C)=O	68.4 ± 0.5	-5.8 ± 0.5
C=C(O)C1=NCC1	70.8 ± 0.5	5.6 ± 0.5
C/C(O)=C1/CC=N1	83.3 ± 0.5	12.6 ± 0.5

---

Start: O=C1OB2CON1C2
C=NC(=O)OB1CO1	5.8 ± 0.6	-64.6 ± 0.6
C=[B-]1C[N+](=O)C(=O)O1	25.8 ± 2.1	-8.8 ± 2.1

---

Start: CCN(C=C=S)NS
CCN(/C=C/[S-])[NH+]=S	19.8 ± 2.1	-7.1 ± 0.6
CC[NH+](C=C=S)N[S-]	30.9 ± 0.6	21.7 ± 0.6
CC/N=C/C(=S)NS	35.1 ± 2.1	-52.1 ± 0.6
C#CS.CC/N=N\S	39.5 ± 0.6	18.4 ± 0.6

---

Start: C=C=C(OC)B(CO)N(C)C
COC1=C(C)OCB1N(C)C	45.7 ± 0.8	-34.8 ± 0.8
C=O.CC#CB(CO)N(C)C	47.8 ± 0.8	-3.5 ± 0.8
C=C(C)C(=O)B(CO)N(C)C	64.7 ± 0.8	-36.7 ± 0.8

---

Start: COC(=S)C(=O)C(C)(N)O
CC(N)=O.COC(S)=C=O	41.0 ± 0.7	23.2 ± 0.7
COC(=S)C(=O)C(C)=O.N	47.8 ± 0.7	12.4 ± 0.7
COC(=S)C(=O)C(C)=N.O	58.4 ± 0.7	13.6 ± 0.7
CC1(N)OC(=S)C1=O.CO	62.2 ± 0.7	24.0 ± 0.7
COC(=S)[C@]1(O)N[C@@]1(C)O	65.2 ± 0.7	15.8 ± 0.7
CC(N)=O.COC(=S)C=O	65.8 ± 0.7	1.8 ± 0.7
C=O.CC(N)(O)C(O)=C=S	79.3 ± 0.7	40.5 ± 0.7

---

Start: C=C1C[C@H](CCl)[C@@H](C)S1
C=CC(CCl)CC(C)=S	59.4 ± 0.6	19.0 ± 0.6
C=C1CC(=C)C(C)S1.Cl	63.3 ± 0.6	19.2 ± 0.6
C=CC(CCl)CC(=C)S	73.6 ± 2.1	24.1 ± 0.6
C/C=C(\CCl)CC(C)=S	79.7 ± 0.6	16.3 ± 0.6
C[C@@]12C[C@H](CCl)[C@@H](C1)S2	101.7 ± 0.6	6.5 ± 0.6